Computed reactions and their energies (gas phase, electronic energies; ±2 kcal/mol)

**C=N/N=C(\N=S)C1NC1=C**
  C=C1NC1C1=NSCN=N1   ΔE = -31.7 kcal/mol  (ring closure (ring of 6))